Calculated reaction energies (electronic energies, gas phase; products apart; machine-learned potential)

{
 "reactant": "OCC1C=CC(Br)(Br)O1",
 "reactions_kj_mol": [
  {
   "product": "Br.OCc1ccc(Br)o1",
   "reaction_energy": 25,
   "error": 3,
   "type": "loss of hydrogen bromide"
  },
  {
   "product": "O=C(Br)C(Br)/C=C\\CO",
   "reaction_energy": -8,
   "error": 3
  },
  {
   "product": "BrC1(Br)CC=CO1.C=O",
   "reaction_energy": 103,
   "error": 3,
   "type": "loss of formaldehyde"
  },
  {
   "product": "C=C1C=CC(Br)(Br)O1.O",
   "reaction_energy": 32,
   "error": 3,
   "type": "loss of water"
  },
  {
   "product": "BrC1(Br)C[C@H]2OC[C@H]2O1",
   "reaction_energy": 54,
   "error": 3
  },
  {
   "product": "BrC1(Br)O[C@H]2CO[C@@H]1C2",
   "reaction_energy": -2,
   "error": 3
  }
 ]
}

{
 "reactant": "C/C(S)=C(/CF)SC#N",
 "reactions_kj_mol": [
  {
   "product": "C=C(SC#N)C(C)=S.F",
   "reaction_energy": 37,
   "error": 3,
   "type": "loss of hydrogen fluoride"
  },
  {
   "product": "CC(=S)C1(CF)SC1=N",
   "reaction_energy": 48,
   "error": 3
  },
  {
   "product": "CC(=S)C(CF)SC#N",
   "reaction_energy": -3,
   "error": 3,
   "type": "[1,3] hydrogen shift"
  },
  {
   "product": "C#N.C=C(S)C(=S)CF",
   "reaction_energy": 92,
   "error": 3,
   "type": "loss of hydrogen cyanide"
  },
  {
   "product": "CC(S)=C=CF.N=C=S",
   "reaction_energy": 125,
   "error": 3
  },
  {
   "product": "C.N#CSC(=C=S)CF",
   "reaction_energy": 103,
   "error": 3,
   "type": "loss of methane"
  }
 ]
}

{
 "reactant": "CC(O)SC#CCN",
 "reactions_kj_mol": [
  {
   "product": "CC=O.NCC=C=S",
   "reaction_energy": 12,
   "error": 2,
   "type": "loss of acetaldehyde"
  },
  {
   "product": "C=CO.NCC=C=S",
   "reaction_energy": 51,
   "error": 2
  },
  {
   "product": "CC=O.NCC#CS",
   "reaction_energy": 66,
   "error": 2,
   "type": "loss of acetaldehyde"
  },
  {
   "product": "C=CSC#CCN.O",
   "reaction_energy": 75,
   "error": 2,
   "type": "loss of water"
  }
 ]
}

{
 "reactant": "CC1NCN1P",
 "reactions_kj_mol": [
  {
   "product": "C=NP.CC=N",
   "reaction_energy": 40,
   "error": 2,
   "type": "retro-[2+2] cycloaddition"
  },
  {
   "product": "C/C=N\\P.C=N",
   "reaction_energy": 51,
   "error": 2,
   "type": "retro-[2+2] cycloaddition"
  }
 ]
}

{
 "reactant": "COC(O)(Cc1ccc(N)cc1)C(=O)O",
 "reactions_kj_mol": [
  {
   "product": "CO.Nc1ccc(CC(=O)C(=O)O)cc1",
   "reaction_energy": 64,
   "error": 4,
   "type": "loss of methanol"
  },
  {
   "product": "CO[C@]1(C(=O)O)C[C@@]2(C=CC(N)=CC2)O1",
   "reaction_energy": 175,
   "error": 4
  },
  {
   "product": "COC(=O)C(=O)O.Cc1ccc(N)cc1",
   "reaction_energy": 18,
   "error": 4
  }
 ]
}

{
 "reactant": "COC(C)(O)[N+](=O)[O-]",
 "reactions_kj_mol": [
  {
   "product": "COC(C)=O.O=NO",
   "reaction_energy": -22,
   "error": 2
  },
  {
   "product": "C=C(O)OC.O=NO",
   "reaction_energy": 87,
   "error": 2
  },
  {
   "product": "COC(C)(O)ON=O",
   "reaction_energy": -4,
   "error": 2,
   "type": "[1,2] shift of a group"
  }
 ]
}

{
 "reactant": "O=CCC1C[S+]2[BH2-]N12",
 "reactions_kj_mol": [
  {
   "product": "O=C/C=C/C[S+]1[BH2-]N1",
   "reaction_energy": -21,
   "error": 2
  }
 ]
}

{
 "reactant": "CC#CCC(O)(O)OC",
 "reactions_kj_mol": [
  {
   "product": "CC#CCC(=O)OC.O",
   "reaction_energy": -5,
   "error": 2,
   "type": "loss of water"
  },
  {
   "product": "CC#CCC(=O)O.CO",
   "reaction_energy": 13,
   "error": 2,
   "type": "loss of methanol"
  },
  {
   "product": "C=C=CC.COC(=O)O",
   "reaction_energy": -9,
   "error": 2
  },
  {
   "product": "CC#CC.COC(=O)O",
   "reaction_energy": -26,
   "error": 2
  }
 ]
}